Loss of ethanol, calculated (gas phase, electronic energies; products apart; closed-shell steps only; ±0.6 kcal/mol)

reaction energy in kcal/mol
CCOC(C)SSN>>C=CSSN.CCO  +22
CCO[C@H]1C[C@@H]1[C@H](C)F>>CC(F)C1=CC1.CCO  +42
CNC(C)(C)C(C)O>>CCO.CN=C(C)C  +17
CCOC(N)(O)O>>CCO.NC(=O)O  -7
CCOC(C(=N)NS)C(C)C>>CC(C)=CC(=N)NS.CCO  +17
C=C[C@]1([C@H](O)OCC)NP1>>C=CC1(C=O)NP1.CCO  +12